Calculated reaction path (electronic energies, gas phase; machine-learned potential, ±0.4 kcal/mol)

C#COCCC=C → C=C=O.C=CC=C (loss of ketene)

15
reactant, positions in Å
C -0.08 -1.46 -2.89
C 0.30 -0.52 -2.25
O 0.71 0.51 -1.57
C 1.28 0.18 -0.28
C 0.23 -0.37 0.67
C -0.88 0.61 0.91
C -1.18 1.11 2.11
H -0.42 -2.28 -3.48
H 2.08 -0.54 -0.43
H 1.68 1.12 0.08
H 0.72 -0.62 1.61
H -0.16 -1.29 0.25
H -1.46 0.91 0.05
H -0.62 0.82 2.99
H -1.99 1.81 2.24

15
transition state, 32.1 kcal/mol above the reactant
C -0.26 -1.53 -1.82
C 0.64 -0.77 -2.21
O 1.50 0.10 -2.10
C 1.46 0.64 -0.21
C 0.41 -0.05 0.45
C -0.80 0.72 0.83
C -1.52 0.50 1.93
H -1.01 -2.28 -1.97
H 2.48 0.31 -0.08
H 1.32 1.67 -0.50
H 0.73 -0.78 1.19
H -0.00 -0.83 -0.45
H -1.11 1.49 0.14
H -1.23 -0.27 2.64
H -2.40 1.08 2.16

15
product, -23.7 kcal/mol relative to the reactant
C -0.55 -1.37 -1.90
C 0.47 -0.76 -2.45
O 1.36 -0.22 -2.96
C 1.70 0.89 0.24
C 0.77 0.33 1.03
C -0.60 0.79 1.11
C -1.53 0.22 1.88
H -1.13 -2.06 -2.48
H 2.71 0.53 0.21
H 1.45 1.74 -0.39
H 1.04 -0.51 1.66
H -0.79 -1.16 -0.87
H -0.87 1.64 0.49
H -1.29 -0.63 2.51
H -2.55 0.58 1.91

Bond lengths, start to saddle to product (Å; atoms in order): O3–C4 1.45, 1.97, 3.41; C5–H12 1.09, 1.26, 2.87; C1–H12 3.15, 1.56, 1.08


COC(=S)CF → CSC(=O)CF ([1,3] shift of a group)

11
reactant, positions in Å
C -0.20 0.31 -1.76
C -0.34 0.37 -0.26
S -1.30 1.39 0.56
O 0.46 -0.56 0.26
C 0.49 -0.70 1.68
F -0.98 1.23 -2.39
H -0.48 -0.69 -2.09
H 0.85 0.49 -2.01
H 1.21 -1.48 1.88
H 0.79 0.24 2.14
H -0.50 -0.97 2.05

11
transition state, 49.5 kcal/mol above the reactant
C -0.10 0.21 -1.96
C -0.11 0.12 -0.45
S -1.04 1.11 0.51
O 0.64 -0.76 0.04
C 0.23 -0.44 2.08
F -0.94 1.19 -2.44
H -0.42 -0.75 -2.36
H 0.91 0.42 -2.28
H 0.98 -1.21 2.03
H 0.56 0.50 2.50
H -0.75 -0.76 2.37

11
product, -14.2 kcal/mol relative to the reactant
C 0.06 0.03 -2.01
C 0.24 -0.27 -0.54
S -0.71 0.74 0.54
O 0.99 -1.15 -0.19
C -0.20 0.05 2.12
F -0.84 1.06 -2.22
H -0.31 -0.87 -2.50
H 1.02 0.31 -2.42
H 0.55 -0.71 1.92
H 0.22 0.84 2.73
H -1.06 -0.40 2.61

Changing bonds at start, saddle and product (Å; atoms numbered as listed): O4–C5 1.43, 2.11, 2.87; S3–C5 2.97, 2.55, 1.80